Calculated relative energies of isomers, kcal/mol (gas phase, no zero-point energy; best shapes found)

isomer,energy
C[C@H]1CC[SiH2]O[C@H]1C,0.0
C[C@H]1[C@@H](C)[SiH2]O[C@H]1C,4.8 ± 0.6
C=C[C@H](C)[C@H](C)O[SiH3],28.2 ± 0.6
C[C@H]1[C@H](C)C1(C)O[SiH3],32.7 ± 0.6

isomer,energy
N=CC(=O)COC=O,0.0
C=C(O)C(=N)OC=O,2.7 ± 0.6
N=C1OCOC=C1O,5.5 ± 0.6
N=C1OCOCC1=O,7.8 ± 0.6
N#CC(=O)COCO,11.8 ± 0.6

isomer,energy
C=NNC(Br)C(=O)O,0.0
O[C@H]1OCN=N[C@@H]1Br,24.1 ± 0.6
O=CC(Br)/N=N\CO,38.0 ± 0.6
O/C=C(Br)/N=N\CO,38.6 ± 0.6

isomer,energy
B[C@H]1NCN(O)[C@@]1(N)OCC,0.0
CCOC1(N)C2[BH2-]NC[N+]21O,6.1 ± 0.8
B[C@@H]([NH+]=C)[C@@](N)(N[O-])OCC,46.9 ± 2.1

isomer,energy
C/C=C/C(=O)Br,0.0
C/C=C(/Br)C=O,13.7 ± 0.4
C=C/C(Br)=C\O,20.8 ± 0.4
CC1OC=C1Br,37.5 ± 0.4

isomer,energy
FCCC[C+](F)F,0.0
C[CH+]CC(F)(F)F,3.2 ± 0.5
CC(F)C[C+](F)F,6.0 ± 0.5